Addition, calculated reaction energy and barrier (gas phase, electronic energies; relative to separate molecules; closed-shell steps only; machine-learned potential)

(reaction energy, barrier; kcal/mol)
- C=C/C=C/COC.Cl → C=CCC(Cl)COC: -15.9 ± 0.6, 41.0 ± 0.6
- C=C/C=C/c1ccco1.[SiH4] → C=CC([SiH3])/C=C1\CC=CO1: -5.0 ± 0.7, 41.5 ± 0.7
- C#CC(=C)C.C#N → CC(C)=C=CC#N: -30.9 ± 0.5, 42.2 ± 0.5
- C/C=C\c1ccccc1.S → CCC(S)c1ccccc1: -19.1 ± 0.7, 48.1 ± 2.1
- C=C(C)F.c1ccncc1 → C=C(F)CC1C=CC=NC1: +10.4 ± 0.7, 54.3 ± 0.7
- C#N.C=C/C=C\B(O)O → C/C=C/C(C#N)B(O)O: -29.0 ± 0.6, 56.4 ± 0.6